Lowest calculated barriers found (electronic energies, gas phase; products apart; closed-shell steps only; machine-learned potential)

**CC(=O)NC=C=CC1CO1**
1. CC(=O)N/C=C/C=C\C=O; ΔE -179 ± 3 kJ/mol   barrier 210 ± 9 kJ/mol
2. CC(=O)NC=C=CCC=O; ΔE -87 ± 3 kJ/mol   barrier 213 ± 9 kJ/mol
3. CC(=O)/N=C/C=C/C1CO1; ΔE -41 ± 3 kJ/mol   barrier 263 ± 3 kJ/mol  ([1,3] hydrogen shift)
4. CC(=O)C=C=CNC(C)=O; ΔE -127 ± 3 kJ/mol   barrier 267 ± 9 kJ/mol
5. C.O=C=NC=C=CC1CO1; ΔE 77 ± 3 kJ/mol   barrier 365 ± 3 kJ/mol  (loss of methane)
6. C[C@H]1N=C/C(=C/[C@@H]2CO2)O1; ΔE -40 ± 3 kJ/mol   barrier 367 ± 3 kJ/mol

---

**CC(C)C=C=CCCO**
1. C=C/C=C/C(C)C.C=O; ΔE 25 ± 2 kJ/mol   barrier 185 ± 2 kJ/mol  (loss of formaldehyde)
2. C=C/C=C\C(C)C.C=O; ΔE 30 ± 2 kJ/mol   barrier 186 ± 2 kJ/mol  (loss of formaldehyde)
3. CC(C)CC1=CCCO1; ΔE -107 ± 2 kJ/mol   barrier 250 ± 2 kJ/mol
4. CC(C)/C=C1/CCCO1; ΔE -104 ± 2 kJ/mol   barrier 284 ± 2 kJ/mol
5. CC(C)/C=C/C1CCO1; ΔE -6 ± 2 kJ/mol   barrier 300 ± 2 kJ/mol

---

**C=C=Cc1ccncc1**
1. C#C/C=C1/C=CN=CC1; ΔE 118 ± 3 kJ/mol   barrier 268 ± 3 kJ/mol  ([1,5] hydrogen shift)
2. C1=Cc2ccncc2C1; ΔE -129 ± 3 kJ/mol   barrier 282 ± 3 kJ/mol
3. C=C1[C@H]2C3=CC=N[C@@H]1[C@H]32; ΔE 320 ± 3 kJ/mol   barrier 472 ± 3 kJ/mol

---

**CP(C)C=C=CC(N)=O**
1. CP(C)C=C=CC(=N)O; ΔE 51 ± 3 kJ/mol   barrier 195 ± 3 kJ/mol  ([1,3] hydrogen shift)
2. C#CCC(N)=O.C=PC; ΔE 150 ± 3 kJ/mol   barrier 208 ± 3 kJ/mol
3. CP(C)C#C/C=C(\[NH3+])[O-]; ΔE 135 ± 3 kJ/mol   barrier 249 ± 3 kJ/mol  ([1,5] hydrogen shift)
4. CP(C)C=C=C=C(N)O; ΔE 130 ± 3 kJ/mol   barrier 253 ± 3 kJ/mol  ([1,3] hydrogen shift)
5. C#CCP(C)C.N=C=O; ΔE 86 ± 3 kJ/mol   barrier 255 ± 3 kJ/mol  (loss of isocyanic acid)
6. C=C=CP(C)C.N=C=O; ΔE 81 ± 3 kJ/mol   barrier 310 ± 3 kJ/mol  (loss of isocyanic acid)
7. CP(C)C=C=C=C=O.N; ΔE 186 ± 3 kJ/mol   barrier 316 ± 3 kJ/mol  (loss of ammonia)

---

**N#Cc1ccc(C=C=CC(N)=O)cc1**
1. N#Cc1ccc(C=C=CC(=N)O)cc1; ΔE 51 ± 4 kJ/mol   barrier 197 ± 4 kJ/mol  ([1,3] hydrogen shift)
2. N#CC1=C[C@H]2NC(=O)C=C=C[C@@H]2C=C1; ΔE 185 ± 4 kJ/mol   barrier 393 ± 4 kJ/mol

---

**CC(=O)NC=C=CC(F)(F)F**
1. C/C(O)=N\C=C=CC(F)(F)F; ΔE 51 ± 3 kJ/mol   barrier 188 ± 3 kJ/mol  ([1,3] hydrogen shift)
2. C=C([O-])/[NH+]=C\C=C\C(F)(F)F; ΔE 130 ± 3 kJ/mol   barrier 189 ± 3 kJ/mol  ([1,5] hydrogen shift)
3. CC(=O)/N=C/C=C\C(F)(F)F; ΔE -26 ± 3 kJ/mol   barrier 256 ± 3 kJ/mol  ([1,3] hydrogen shift)
4. C=C(O)NC=C=CC(F)(F)F; ΔE 103 ± 3 kJ/mol   barrier 298 ± 3 kJ/mol  ([1,3] hydrogen shift)
5. C=C=O.N=C/C=C/C(F)(F)F; ΔE 94 ± 3 kJ/mol   barrier 321 ± 3 kJ/mol  (loss of ketene)
6. C.O=C=NC=C=CC(F)(F)F; ΔE 80 ± 3 kJ/mol   barrier 364 ± 3 kJ/mol  (loss of methane)

---

**CC#CC=C=COC(F)(F)F**
1. CC#C/C=C\[C]OC(F)(F)F; ΔE 169 ± 3 kJ/mol   barrier 260 ± 3 kJ/mol  ([1,2] hydrogen shift)
2. C=C=C=C/C=C\OC(F)(F)F; ΔE -39 ± 3 kJ/mol   barrier 269 ± 3 kJ/mol  ([1,5] hydrogen shift)
3. CC=C=CC#COC(F)(F)F; ΔE 48 ± 3 kJ/mol   barrier 286 ± 3 kJ/mol  ([1,5] hydrogen shift)

---

**COC=C=CBr**
1. C#CC(Br)OC; ΔE 9 ± 2 kJ/mol   barrier 174 ± 2 kJ/mol  ([1,3] shift of a group)
2. C=[O+][CH-]/C=C\Br; ΔE 111 ± 9 kJ/mol   barrier 186 ± 2 kJ/mol  ([1,4] hydrogen shift)
3. C#CC=O.CBr; ΔE 34 ± 2 kJ/mol   barrier 230 ± 3 kJ/mol  (loss of bromomethane)
4. C#CCBr.C=O; ΔE 54 ± 2 kJ/mol   barrier 231 ± 2 kJ/mol  (loss of formaldehyde)
5. C/C(C=O)=C\Br; ΔE -157 ± 2 kJ/mol   barrier 275 ± 2 kJ/mol  ([1,3] shift of a group)

---

**CSC=C=CS**
1. C#CC=S.CS; ΔE 108 ± 2 kJ/mol   barrier 186 ± 2 kJ/mol  (loss of methanethiol)
2. CS/C=C\C=S; ΔE -72 ± 2 kJ/mol   barrier 189 ± 2 kJ/mol  ([1,3] hydrogen shift)
3. C#CCS.C=S; ΔE 130 ± 2 kJ/mol   barrier 202 ± 2 kJ/mol
4. CSCC1=CS1; ΔE 80 ± 2 kJ/mol   barrier 240 ± 2 kJ/mol
5. C#CC(S)SC; ΔE 25 ± 2 kJ/mol   barrier 247 ± 2 kJ/mol  ([1,3] shift of a group)
6. CSC#CC=S.[H][H]; ΔE 137 ± 2 kJ/mol   barrier 278 ± 2 kJ/mol  (loss of hydrogen)
7. C/C(C=S)=C\S; ΔE -95 ± 2 kJ/mol   barrier 291 ± 2 kJ/mol  ([1,3] shift of a group)

---

**CN(C)C=C=CC#N**
1. C=[N+](C)[CH-]/C=C\C#N; ΔE 10 ± 2 kJ/mol   barrier 132 ± 2 kJ/mol  ([1,4] hydrogen shift)
2. CN(C)[C]/C=C\C#N; ΔE 43 ± 2 kJ/mol   barrier 216 ± 2 kJ/mol  ([1,2] hydrogen shift)
3. C/N=C/C(C)=C\C#N; ΔE -125 ± 2 kJ/mol   barrier 305 ± 2 kJ/mol  ([1,3] shift of a group)

---

**C[Si](C)(C)C=C=CC(F)F**
1. C[Si](C)(C)C#C/C=C/F.F; ΔE 54 ± 3 kJ/mol   barrier 270 ± 3 kJ/mol  (loss of hydrogen fluoride)
2. C[Si](C)(C)C#C/C=C\F.F; ΔE 54 ± 3 kJ/mol   barrier 280 ± 3 kJ/mol  (loss of hydrogen fluoride)
3. C[Si](C)(C)/C=C\C=C(F)F; ΔE -20 ± 3 kJ/mol   barrier 313 ± 3 kJ/mol  ([1,3] hydrogen shift)
4. C[Si](C)(C)C=C=C=CF.F; ΔE 127 ± 3 kJ/mol   barrier 324 ± 3 kJ/mol  (loss of hydrogen fluoride)
5. C.C[Si](C)=CC#CC(F)F; ΔE 211 ± 3 kJ/mol   barrier 340 ± 3 kJ/mol  (loss of methane)
6. C=C=CC(F)F.C=[Si](C)C; ΔE 245 ± 3 kJ/mol   barrier 383 ± 3 kJ/mol
7. C#C[Si](C)(C)CCC(F)F; ΔE -7 ± 3 kJ/mol   barrier 461 ± 3 kJ/mol

---

**CN(C)C=C=CCl**
1. C#CC(Cl)N(C)C; ΔE 3 ± 2 kJ/mol   barrier 114 ± 2 kJ/mol  ([1,3] shift of a group)
2. C=[N+](C)[CH-]/C=C\Cl; ΔE 28 ± 2 kJ/mol   barrier 141 ± 2 kJ/mol  ([1,4] hydrogen shift)